Loss of acetylene, calculated (gas phase, electronic energies; products apart; closed-shell steps only)

reaction energy, barrier in kcal/mol
F[Si]1(F)C=CSC1=S → C#C.F[Si]1(F)SC1=S: 57.7 ± 0.6, 61.4 ± 0.6
C#CC(N)/C(C)=C/C → C#C.C/C=C(\C)C=N: 16.3 ± 0.6, 67.8 ± 0.6
C#CC(C=C)(CC)CCl → C#C.C=C=C(CC)CCl: 35.5 ± 0.6, 68.3 ± 0.6
C=CC(C=N)(CCl)N=C → C#C.C/N=C(\C=N)CCl: 35.1 ± 0.6, 68.7 ± 0.6
C=CN1C=CC=CC1 → C#C.C1=CCN=CC1: 41.0 ± 0.6, 81.4 ± 0.6
C=CC(C)C#CCCN=O → C#C.CC=C=CCCN=O: 39.0 ± 0.7, 71.8 ± 0.7
C=CCC=C=C=O → C#C.C=CC=C=O: 22.9 ± 0.3, 61.5 ± 0.3
C#CO/C(C#CCF)=C\N → C#C.N=CC(=O)C#CCF: 1.9 ± 0.7, 60.2 ± 0.7
C=CP1COCC(C)=N1 → C#C.CC1COCP=N1: 48.2 ± 0.6, 69.2 ± 0.6